Loss of hydrogen chloride: 12 computed examples (electronic energies, gas phase; products apart; closed-shell steps only; from a machine-learned potential, ±3 kJ/mol)

(barrier, reaction energy; kJ/mol)
C[C@]1(Cl)C[C@H](Cl)O[C@@H]1NN>>C=C1C[C@H](Cl)O[C@@H]1NN.Cl  267  101
C[C@H](N)SC[C@@H](S)Cl>>CC(N)SCC=S.Cl  190  67
C=C(N)[C@H]1C[C@H](Cl)C(=S)O1>>C=C(N)C1C=CC(=S)O1.Cl  265  51
C=C=C(C=O)C(C)Cl>>C#C/C(C=O)=C/C.Cl  208  85
C[C@](S)(Cl)[C@H](F)C=N>>CC(=S)C(F)C=N.Cl  197  56
O=C1CC=C1CCl>>C=C1C=CC1=O.Cl  269  78
CCC(Cl)C(=N)O>>C/C=C/C(=N)O.Cl  258  62
C[C@]1(Cl)CC=CN[C@H]1C=O>>CC1=CC=CNC1C=O.Cl  226  64
CC(=C1CC1)C(N)(S)Cl>>CC(C(N)=S)=C1CC1.Cl  56  -15
COCC(=O)C#CNC(C)Cl>>C/C=N\C#CC(=O)COC.Cl  141  68
CC(C)(Cl)C(N)(O)O>>C=C(C)C(N)(O)O.Cl  225  92
CC1(C)CC[C@H](F)[C@H](SCl)N1>>CC1(C)CCC(F)C(=S)N1.Cl  244  -21